Calculated barriers (gas phase, electronic energies; relative to separate molecules; closed-shell steps only; machine-learned potential)

From COC(C)(C)C(F)F
  C=C(C)C(F)F.CO   barrier 68.4 ± 0.6 kcal/mol  (loss of methanol)
  CC(C)=C(F)F.CO   barrier 80.0 ± 0.6 kcal/mol  (loss of methanol)
  C.CC(=O)C(C)(F)F   barrier 94.4 ± 0.6 kcal/mol  (loss of methane)
  CC1(C)OCC1F.F   barrier 95.7 ± 0.6 kcal/mol  (loss of hydrogen fluoride)
  CF.CO/C(C)=C/F   barrier 115.7 ± 0.6 kcal/mol  (loss of fluoromethane)

From C/C=C/CCCl.P/C=C(/Cl)CS
  C[C@@H](CCCCl)[C@](Cl)(C=P)CS   barrier 31.7 ± 0.8 kcal/mol  (addition)
  CC[C@@H](CCCl)[C@](Cl)(C=P)CS   barrier 32.8 ± 0.8 kcal/mol  (addition)
  C[C@@H](/C=C\CCl)[C@H](P)[C@H](Cl)CS   barrier 38.4 ± 0.8 kcal/mol  (addition)
  C[C@@H](CCCCl)[C@@H](P)/C(Cl)=C\S   barrier 38.8 ± 0.8 kcal/mol  (addition)

From O=NON(P)CBr
  O=NO.P/N=C\Br   barrier 46.2 ± 2.1 kcal/mol
  O=NO.P=NCBr   barrier 49.5 ± 0.5 kcal/mol
  O[N+](=P)CBr.[N-]=O   barrier 53.9 ± 2.1 kcal/mol
  O=NO.P/N=C/Br   barrier 55.0 ± 0.5 kcal/mol

From CC1(S)C(=O)CCC=C1O
  C[C@@]12S[C@]1(O)CCC=C2O   barrier 32.2 ± 0.7 kcal/mol
  CC1=C(O)C=CCC1=O.S   barrier 45.8 ± 0.7 kcal/mol  (loss of hydrogen sulfide)
  CC1(S)C(=O)CCCC1=O   barrier 61.4 ± 0.7 kcal/mol  ([1,3] hydrogen shift)
  CC/C=C(/O)C1(C)SC1=O   barrier 71.6 ± 0.7 kcal/mol
  CC(=S)/C(O)=C\CCC=O   barrier 75.0 ± 2.1 kcal/mol
  C=C/C=C(/O)C(C)(S)C=O   barrier 77.8 ± 0.7 kcal/mol
  CC(=S)C(=O)CC/C=C/O   barrier 83.5 ± 0.7 kcal/mol
  CC(S)C(=O)CCC=C=O   barrier 92.2 ± 0.7 kcal/mol

From CC(C)C1(F)OCCN1O
  CC(C)C1(F)N=CCO1.O   barrier 67.4 ± 0.7 kcal/mol  (loss of water)
  C/C=N/O.CC(C)C(=O)F   barrier 82.4 ± 0.7 kcal/mol
  CC(C)=C(F)N(O)CCO   barrier 84.7 ± 0.7 kcal/mol
  C=CN(O)C(O)(F)C(C)C   barrier 90.0 ± 0.7 kcal/mol
  CC(C)C1(F)OCN1CO   barrier 95.3 ± 0.8 kcal/mol
  CCOC(F)(N=O)C(C)C   barrier 107.2 ± 0.7 kcal/mol

From CC1=CC(C)C(F)=CC1
  C[C@@H]1C=C[C@@]2(F)[C@@H]1[C@H]2C   barrier 67.1 ± 0.6 kcal/mol
  C=C1CC[C@]2(F)[C@H](C)[C@H]12   barrier 84.6 ± 0.7 kcal/mol